Calculated reactions, lowest barriers found (electronic energies, gas phase; products apart; closed-shell steps only; machine-learned potential)

reaction, reaction energy, barrier (kcal/mol)
C[Si](C)(C)CO[SiH2]OC(F)(F)F>>C[Si](C)(C)CO[SiH2]F.O=C(F)F,-1 ± 1,36 ± 1
C[Si](C)(C)CO[SiH2]OC(F)(F)F>>C[Si](C)(C)OC[SiH2]OC(F)(F)F,+2 ± 1,60 ± 1
C[Si](C)(C)CO[SiH2]OC(F)(F)F>>CC[Si](C)(C)O[SiH2]OC(F)(F)F,-43 ± 1,65 ± 1
C[Si](C)(C)CO[SiH2]OC(F)(F)F>>C[Si](C)(CO)C[SiH2]OC(F)(F)F,+23 ± 1,80 ± 1
C[Si](C)(C)CO[SiH2]OC(F)(F)F>>C[Si](C)(C)C[OH+][SiH-]OC(F)(F)F,+53 ± 1,83 ± 1
C[Si](C)(C)CO[SiH2]OC(F)(F)F>>C[Si](C)(C)CO[SiH]=O.FC(F)F,+31 ± 1,109 ± 1
CC1=CNCC(O)C1>>C=C(C)CNCC=O,+19 ± 1,64 ± 1
CC1=CNCC(O)C1>>C=C(C)C=N.C=CO,+35 ± 1,66 ± 1
CC1=CNCC(O)C1>>CC1=CNCC=C1.O,+14 ± 1,67 ± 1
CC1=CNCC(O)C1>>CC1=CNC=CC1.O,+9 ± 1,74 ± 1
CC1=CNCC(O)C1>>C[C@@]12CNC[C@@H](C1)O2,+18 ± 1,81 ± 1
CC1=CNCC(O)C1>>CC1=C[NH2+]C[C-](O)C1,+79 ± 1,81 ± 1
CC1=CNCC(O)C1>>CC(C)=CNCC=O,+15 ± 1,91 ± 1
CC1=CNCC(O)C1>>CN/C=C(/C)CC=O,+14 ± 1,94 ± 1
CC1(CBr)CC(F)=CCO1>>C=C(CBr)C/C(F)=C\CO,+17 ± 1,73 ± 1
CC1(CBr)CC(F)=CCO1>>C/C(=C/C(F)=C\CO)CBr,+14 ± 1,74 ± 1
CC1(CBr)CC(F)=CCO1>>C/C(=C\C(F)=C/CO)CBr,+15 ± 1,76 ± 1
CC1(CBr)CC(F)=CCO1>>CC(CBr)C/C(F)=C\C=O,+1 ± 1,88 ± 2
CC1(CBr)CC(F)=CCO1>>CC1(CBr)C=C=CCO1.F,+54 ± 1,91 ± 1
CO[SiH2]CC#N>>C=C=N[SiH2]OC,+10 ± 1,49 ± 1
CO[SiH2]CC#N>>C=C=N.C[O+]=[SiH-],+72 ± 1,74 ± 1
CO[SiH2]CC#N>>CO/[SiH]=C/C#N.[H][H],+54 ± 1,78 ± 1
CO[SiH2]CC#N>>C=O.N#CC[SiH3],+49 ± 1,80 ± 1
CO[SiH2]CC#N>>CO[SiH2]C=C=N,+21 ± 1,88 ± 1
CO[SiH2]CC#N>>[C-]#[N+][SiH](C)OC,-14 ± 1,93 ± 1
NC(=O)CO[SiH2]O>>NC1(O)CO[SiH2]O1,+17 ± 1,42 ± 1
NC(=O)CO[SiH2]O>>N[C@@H]1CO[Si@@H](O)O1,-24 ± 1,42 ± 1
NC(=O)CO[SiH2]O>>N[C@@H]1CO[Si@H](O)O1,-22 ± 1,43 ± 1
NC(=O)CO[SiH2]O>>N.O=C1CO[SiH2]O1,+18 ± 1,46 ± 1
NC(=O)CO[SiH2]O>>N=C(O)CO[SiH2]O,+13 ± 1,48 ± 1
NC(=O)CO[SiH2]O>>N/C(O)=C\O[SiH2]O,+27 ± 1,70 ± 1
NC(=O)CO[SiH2]O>>CO[SiH2]O.N=C=O,+20 ± 1,89 ± 1
CC(F)COC(=S)Cl>>C=C(C)F.O=C(S)Cl,+6 ± 1,45 ± 1
CC(F)COC(=S)Cl>>C=CCOC(=S)Cl.F,+16 ± 1,69 ± 1
CC(F)COC(=S)Cl>>C=C(C)F.OC(=S)Cl,+14 ± 1,69 ± 1
CC(F)COC(=S)Cl>>CC(F)C=O.S=CCl,+21 ± 1,83 ± 2
CC(F)COC(=S)Cl>>FC(CCl)COC=S,+3 ± 1,86 ± 1